Computed activation energies (gas phase, no zero-point energy; relative to the pair in contact; machine-learned potential, ±0.7 kcal/mol)

product, barrier (kcal/mol)

From CC(C)CC(=O)C=O.[Cl-]
CC(C)/C=C(\[O-])C(O)Cl	42.0  (addition)
CC(C)CC(O)(Cl)[C-]=O	60.0  (addition)
CC(C)C/C([O-])=C(\O)Cl	85.9  (addition)
C=C([O-])C(Cl)OC(C)C	93.2
CC(C)COC(Cl)[C-]=O	99.2